Calculated relative energies of isomers, kcal/mol (gas phase, electronic energies; best shapes found; ±0.5 kcal/mol)

isomer,energy
N=C(F)NCCP,0.0
N=C(N)C(F)CP,1.9
N/C(F)=N/CCP,2.4
N=C(F)C(N)CP,4.8
NC(N)(F)/C=C/P,6.8
N[C@@]1(F)N[C@H]1CP,21.6

---

isomer,energy
CC(=O)C1CN=C(OCF)C1,0.0
CC(O)C1=CC(OCF)=NC1,10.9
CC(O)C1=CN=C(OCF)C1,13.2
C=CC1(O)CN=C(OCF)C1,17.0
C[C@@H]1O[C@]12CN=C(OCF)C2,23.4